Computed reactions, easiest found (gas phase, electronic energies; relative to the pair in contact; products in contact; ±0.5 kcal/mol)

reactant: C=NCCOC.[OH-]
product: O.[CH-]=NCCOC
barrier: 5.3 kcal/mol
reaction energy: 3.7 kcal/mol

reactant: C=NCCOC.[OH-]
product: C=N[CH-]COC.O
barrier: 6.0 kcal/mol
reaction energy: -9.9 kcal/mol